Substituent effects on [R]C=CC(=O)OC with hydrogen cyanide ([4+2] cycloaddition), computed (electronic energies, gas phase; relative to separate molecules; lowest routes found; from a machine-learned potential, ±0.7 kcal/mol)

R = mercapto: C#N.COC(=O)/C=C/S → COC1=CC(S)N=CO1

R,barrier relative to R = H / kcal/mol,reaction energy / kcal/mol
H,0.0,+2.5
ethyl,0.0,+2.7
hydroxy,-0.5,+4.8
ethynyl,+3.7,+7.6
mercapto,+2.6,+3.6
trifluoromethyl,+0.6,-0.8
dimethylphosphino,+3.0,+1.4
acetamido,-0.6,+7.0
(R = H: 36.4 kcal/mol)